Calculated barriers (gas phase, no zero-point energy; closed-shell steps only)

[BH3-][N+]#CC(=C)C
- B/N=C\C(=C)C: barrier 23.3 ± 0.4 kcal/mol
- BN=C=C(C)C: barrier 47.2 ± 0.4 kcal/mol
- C=C(C)C1=[NH+][BH2-]1: barrier 48.5 ± 0.4 kcal/mol
- BN[C]C(=C)C: barrier 54.4 ± 0.4 kcal/mol


C#C/C=C/[C@H]1C[C@H]1CF
- C#CC=C=CC(C)CF: barrier 61.6 ± 2.1 kcal/mol
- C#C/C=C/CC/C=C/F: barrier 68.2 ± 2.1 kcal/mol


COC/C=C\[C@H]1C[C@H]1C(=O)OC
- COCC1C=CCC=C(OC)O1: barrier 40.8 ± 0.5 kcal/mol
- C=CC[C@H]1C[C@H]1C(=O)OC.C=O: barrier 50.1 ± 0.5 kcal/mol
- COC/C=C\C=C(\C)C(=O)OC: barrier 68.3 ± 2.1 kcal/mol
- COC/C=C\C(C)=C/C(=O)OC: barrier 70.4 ± 2.1 kcal/mol


C/N=C/CO/C(N)=C(\N)SC
- C=C[N-]C.CSC(=[NH2+])C(N)=O: barrier 30.3 ± 2.2 kcal/mol
- C.C/N=C/COC(=N)C(N)=S: barrier 56.3 ± 2.2 kcal/mol
- C/N=C/C[OH+]/C([NH-])=C(\N)SC: barrier 61.7 ± 0.8 kcal/mol


CP1CCC1NS
- CPCC/C=[NH+]/[S-]: barrier 32.4 ± 0.5 kcal/mol
- CPCC/C=N/S: barrier 49.8 ± 2.1 kcal/mol
- CPC/C=C/NS: barrier 59.1 ± 0.5 kcal/mol
- C/P=C/NS.C=C: barrier 65.5 ± 2.1 kcal/mol
- C/P=C\NS.C=C: barrier 67.3 ± 2.1 kcal/mol


C[C@H](N)[C@H](C)[SiH3]
- C/C=C/C.N[SiH3]: barrier 47.6 ± 0.4 kcal/mol
- C/C=C(\C)[SiH3].N: barrier 66.1 ± 0.4 kcal/mol
- C.CC([SiH3])C=N: barrier 84.7 ± 2.0 kcal/mol
- CC=N.CC[SiH3]: barrier 98.4 ± 0.4 kcal/mol
- CC(=N)C(C)[SiH3].[H][H]: barrier 98.8 ± 0.4 kcal/mol
- C.C/C([SiH3])=C/N: barrier 102.9 ± 0.5 kcal/mol